Calculated reaction energies (gas phase, no zero-point energy; products apart; closed-shell steps only; from a machine-learned potential, ±0.03 eV)

NC[N:3]1C[C:2]1(CO)[CH3:1] → NC[NH:3]C[C:2](CO)=[CH2:1] (rearrangement): broken C1-H4, C2-N3; formed N3-H4; ΔE -0.16 eV

C[C:1]1(C[OH:2])N(CN)[CH2:3]1 → C/[C:1](C[O-:2])=[N+](/CN)[CH3:3] (rearrangement): broken C1-C3, O2-H4; formed C3-H4; ΔE 1.02 eV

C[C:1]1([CH2:2][OH:3])CN1CN → C[CH:1]1CN1CN.[CH2:2]=[O:3] (loss of formaldehyde): broken C1-C2, O3-H4; formed C1-H4; ΔE 1.01 eV

---

CC(=C(\N)[OH:2])/C(C(=O)Br)=[N:1]/O → C/C(C(N)=[O:2])=C(\C(=O)Br)[NH:1]O ([1,5] hydrogen shift): broken O2-H3; formed N1-H3; ΔE -0.26 eV

CC(=C(\N)O)/C(C(=O)Br)=[N:1]/[OH:2] → CC(=C(\N)O)/C(C(=O)Br)=[NH+:1]/[O-:2] ([1,2] hydrogen shift): broken O2-H3; formed N1-H3; ΔE 0.77 eV

CC(=C(\N)O)/[C:1](=N/[OH:2])C(=O)Br → C/C(=C(\N)O)[CH:1](N=[O:2])C(=O)Br ([1,3] hydrogen shift): broken O2-H3; formed C1-H3; ΔE 0.96 eV

CC(=C(/O)[NH2:2])/C(C(=O)Br)=[N:1]/O → C/C(C(O)=[NH:2])=C(/C(=O)Br)[NH:1]O ([1,5] hydrogen shift): broken N2-H3; formed N1-H3; ΔE 0.51 eV

---

O=C1C[P:2]([CH3:1])[CH:3](/C=[CH:4]/S)C1 → O=C(C[P:2]=[CH2:1])C/[CH:3]=C/[CH2:4]S (rearrangement): broken C1-H5, P2-C3; formed C4-H5; ΔE 1.01 eV

CP1CC(=O)CC1/[CH:1]=C/[SH:2] → CP1CC(=O)CC1[CH2:1]C=[S:2] ([1,3] hydrogen shift): broken S2-H3; formed C1-H3; ΔE -0.06 eV

CP1CC(=[O:1])[CH2:2][CH:3]1/[CH:4]=C/S → CP(CC([OH:1])=[CH2:2])[CH:3]=[C:4]=CS (rearrangement): broken C2-C3, C4-H5; formed O1-H5; ΔE 1.60 eV

---

N#CC(=C=[S:2])[NH2:1] → N#CC([C][SH:2])=[NH:1] ([1,4] hydrogen shift): broken N1-H3; formed S2-H3; ΔE 1.65 eV

N#CC([NH2:1])=[C:2]=S → N#CC(=[NH:1])[CH:2]=S ([1,3] hydrogen shift): broken N1-H3; formed C2-H3; ΔE -0.28 eV

N#C[C:1]([NH2:2])=[C:3]=S → N#C[CH:1]=[NH:2].[S+]#[C-:3] (fragmentation): broken C1-C3, N2-H4; formed C1-H4; ΔE 1.43 eV